Reactions found by calculation (electronic energies, gas phase; products apart)

reactant: C(SC1=[CH:2][CH2:3]1)#[N:1]
product: [C]1SC(=[CH2:3])[CH:2]=[N:1]1
bonds: broken C2-C3; formed N1-C2
barrier: 42.9 ± 0.4 kcal/mol
reaction energy: 5.8 ± 2.1 kcal/mol

reactant: C(#[N:1])[S:2][C:3]1=[CH:4][CH2:5]1
product: C(=[N:1][CH2:5][C:3]#[CH:4])=[S:2]
bonds: broken S2-C3, C4-C5; formed N1-C5
barrier: 43.6 ± 0.4 kcal/mol
reaction energy: -20.2 ± 0.4 kcal/mol

reactant: N#C[S:1][C:2]1=[CH:3][CH2:4]1
product: N#C[S:1][CH:3]=[C:2]=[CH2:4]
bonds: broken S1-C2, C3-C4; formed S1-C3
barrier: 52.6 ± 2.0 kcal/mol
reaction energy: -18.9 ± 0.4 kcal/mol

reactant: C(SC1=C[CH2:2]1)#[N:1]
product: [C-]([S+]=C1C=[CH:2]1)=[NH:1]
bonds: broken C2-H3; formed N1-H3
barrier: 54.5 ± 0.6 kcal/mol
reaction energy: 52.9 ± 0.5 kcal/mol

reactant: N#[C:1][S:2]C1=C[CH2:3]1
product: C1=[CH:3]C1=[S:2].N#[CH:1]
bonds: broken C1-S2, C3-H4; formed C1-H4
barrier: 61.9 ± 0.5 kcal/mol
reaction energy: 11.5 ± 0.4 kcal/mol

reactant: C1=[C:4]([S:3][C:2]#[N:1])[CH2:5]1
product: C1=[C:4]([N+:1]#[C-:2])[S:3][CH2:5]1
bonds: broken C2-S3, C4-C5; formed N1-C4, S3-C5
barrier: 81.3 ± 0.5 kcal/mol
reaction energy: -14.3 ± 0.4 kcal/mol